[1,5] hydrogen shift: 6 computed examples (gas phase, no zero-point energy; closed-shell steps only; from a machine-learned potential)

(barrier, reaction energy; kJ/mol)
- CC(C)=CC(=S)OC#CO → C=C(C)/C=C(\S)OC#CO: 136 ± 3, 61 ± 3
- C=C(/C=N/CN)CS → C/C(=C\N=C\N)CS: 291 ± 2, -56 ± 2
- C=C1C(O)=C(Cl)C1C → CC1=C(O)C(Cl)=C1C: 352 ± 2, 138 ± 2
- C/C(Cl)=C(/N)C(=O)N(C)C → C=[N+](C)/C([O-])=C(/N)C(C)Cl: 221 ± 3, 166 ± 9
- CC1NC=C=C(N)C1=O → CC1[NH2+]C=C=C([NH-])C1=O: 221 ± 3, 133 ± 3
- O=C1OCCCN=C1F → OC1=C(F)N=CCCO1: 346 ± 9, 72 ± 3